Easiest reactions found, calculated (gas phase, no zero-point energy; reactants and products apart; closed-shell steps only)

reactant: OB1OCC1=S
product: C=C=S.O=BO
reaction energy: 9.5 ± 0.4 kcal/mol
barrier: 46.1 ± 2.0 kcal/mol

reactant: OB1OCC1=S
product: OB1OC1C=S
reaction energy: 13.9 ± 0.4 kcal/mol
barrier: 56.5 ± 0.4 kcal/mol

reactant: OB1OCC1=S
product: O=BOCC=S
reaction energy: 2.0 ± 0.4 kcal/mol
barrier: 59.5 ± 0.4 kcal/mol

reactant: OB1OCC1=S
product: O[B-]12OC1C2=[SH+]
reaction energy: 10.6 ± 0.4 kcal/mol
barrier: 75.8 ± 0.4 kcal/mol

reactant: C=CP(C)C(=O)C/C=C/C
product: CC1C=CC(=O)P(C)CC1
reaction energy: -20.7 ± 0.7 kcal/mol
barrier: 42.6 ± 0.7 kcal/mol

reactant: C=CP(C)C(=O)C/C=C/C
product: C/C=C/C=C=O.C/C=P/C
reaction energy: 25.1 ± 0.7 kcal/mol
barrier: 60.4 ± 0.7 kcal/mol

reactant: C=CP(C)C(=O)C/C=C/C
product: C=CP(C)/C(O)=C/C=C/C
reaction energy: 5.6 ± 0.7 kcal/mol
barrier: 69.1 ± 0.7 kcal/mol

reactant: C=CP(C)C(=O)C/C=C/C
product: C=C[C@@H]1C[C@]1(O)P(C)C=C
reaction energy: 19.2 ± 0.7 kcal/mol
barrier: 71.9 ± 0.7 kcal/mol

reactant: C=C=CPC.CN(C)/C=N/O
product: CP/C=C(\C)C(N=O)N(C)C
reaction energy: -14.8 ± 0.8 kcal/mol
barrier: 34.0 ± 0.8 kcal/mol

reactant: C=C=CPC.CN(C)/C=N/O
product: C=C[C@@H](PC)[C@@H](N=O)N(C)C
reaction energy: -12.0 ± 0.8 kcal/mol
barrier: 38.2 ± 0.8 kcal/mol

reactant: C=C=CPC.CN(C)/C=N/O
product: CP/C=C(/C)C(N=O)N(C)C
reaction energy: -14.8 ± 0.8 kcal/mol
barrier: 45.3 ± 0.8 kcal/mol

reactant: O/N=c1/[cH-][nH+]ccn1
product: O=NC1=CNC=CN1
reaction energy: 5.9 ± 0.6 kcal/mol
barrier: 16.7 ± 0.6 kcal/mol

reactant: C=CCON.O=CPF
product: NOCCCO/C=P/F
reaction energy: -15.9 ± 0.6 kcal/mol
barrier: 26.9 ± 0.6 kcal/mol

reactant: C=CCON.O=CPF
product: NO/C=C/COCPF
reaction energy: -11.2 ± 0.6 kcal/mol
barrier: 31.8 ± 0.6 kcal/mol

reactant: C=CCON.O=CPF
product: CC(CON)C(=O)PF
reaction energy: -33.9 ± 0.6 kcal/mol
barrier: 42.9 ± 0.6 kcal/mol

reactant: COC1CNN1.OCC1CP1
product: CO[C@@H]1CN(C[C@H](P)CO)N1
reaction energy: -18.2 ± 0.8 kcal/mol
barrier: 51.5 ± 0.8 kcal/mol

reactant: C[C@@H](Cl)[C@]1(O)OCCC1=O
product: CC(Cl)C(=O)C(=O)CCO
reaction energy: 9.1 ± 0.7 kcal/mol
barrier: 49.4 ± 0.7 kcal/mol

reactant: O=C(Br)[C@@]12N[C@@H]1OC2=O
product: O=C=C(NC=O)C(=O)Br
reaction energy: -32.5 ± 0.6 kcal/mol
barrier: 18.1 ± 0.7 kcal/mol

reactant: O=C(Br)[C@@]12N[C@@H]1OC2=O
product: O=C(Br)c1[nH+]coc1[O-]
reaction energy: -38.5 ± 0.6 kcal/mol
barrier: 19.6 ± 0.6 kcal/mol

reactant: O=C(Br)[C@@]12N[C@@H]1OC2=O
product: N=C(C=O)C(=O)Br.[C-]#[O+]
reaction energy: -17.4 ± 0.6 kcal/mol
barrier: 44.3 ± 0.7 kcal/mol